Lowest calculated barriers found (electronic energies, gas phase; products apart; from a machine-learned potential)

From CN1CCC1OC=N

| product | barrier (kJ/mol) | reaction energy (kJ/mol) | kind |
|---|---|---|---|
| CN1CCC1NC=O | 184 ± 3 | -66 ± 2 | [1,3] shift of a group |
| CN1C=CC1.NC=O | 195 ± 2 | 61 ± 2 |  |
| C=NCCCOC=N | 272 ± 9 | -16 ± 2 |  |
| C#N.CN1CCC1O | 281 ± 2 | 43 ± 2 | loss of hydrogen cyanide |
| CN(C=O)CCC=N | 369 ± 2 | -97 ± 2 |  |